Loss of hydrogen: 6 computed examples (gas phase, electronic energies; closed-shell steps only; machine-learned potential)

(barrier; kJ/mol)
C/N=N\CC/C(C)=C\Cl → C=N/N=C\C/C(C)=C\Cl.[H][H]: 288 ± 3
SC1=CCNC1 → S=C1C=CNC1.[H][H]: 312 ± 2
OCNP1CC1 → O=CNP1CC1.[H][H]: 335 ± 2
CCC(=O)C(C)(CO)CS → CCC(=O)C(C)(C=S)CO.[H][H]: 355 ± 3
SNC1OCCCO1 → SN=C1OCCCO1.[H][H]: 412 ± 2
CNC=N → CNC#N.[H][H]: 445 ± 1